Computed reactant, transition state and product (gas phase, electronic energies; machine-learned potential, ±3 kJ/mol)

C/C=C(\N)S/C(Br)=C(/O)CN → CC=C=N.NCC(O)C(=S)Br

Reactant (Å):
C -0.552 -1.644 -3.721
C 0.352 -1.022 -2.704
C -0.033 -0.711 -1.457
N -1.317 -0.897 -0.939
S 1.208 -0.204 -0.306
C 0.428 1.136 0.478
Br 0.106 2.710 -0.569
C 0.131 1.193 1.793
O -0.338 2.301 2.403
C 0.325 0.071 2.775
N 1.408 0.302 3.723
H -0.013 -2.381 -4.315
H -1.394 -2.151 -3.252
H -0.949 -0.899 -4.415
H 1.376 -0.811 -2.974
H -1.488 -0.348 -0.110
H -2.046 -0.748 -1.619
H -0.393 3.015 1.753
H 0.509 -0.855 2.240
H -0.603 -0.034 3.336
H 2.291 0.355 3.234
H 1.273 1.187 4.192

Transition state (Å), 236 kJ/mol above it:
C -0.802 -2.526 -2.984
C 0.111 -1.538 -2.313
C -0.337 -0.708 -1.386
N -1.307 -0.342 -0.624
S 1.592 0.493 -0.854
C 0.866 1.572 0.143
Br 0.760 3.433 -0.359
C -0.014 1.165 1.195
O -0.764 2.103 1.886
C 0.468 0.091 2.178
N 1.355 0.587 3.210
H -0.341 -3.513 -3.005
H -1.751 -2.597 -2.458
H -1.000 -2.234 -4.016
H 1.143 -1.488 -2.627
H -0.739 0.459 0.444
H -1.856 0.411 -1.040
H -0.776 2.929 1.387
H 0.959 -0.701 1.620
H -0.421 -0.326 2.649
H 2.215 0.929 2.804
H 0.922 1.361 3.696

Product (Å), at 126 kJ/mol:
C -0.521 -2.508 -3.210
C -0.156 -1.122 -2.753
C -0.976 -0.346 -2.087
N -1.694 0.327 -1.348
S 1.949 0.682 -0.259
C 0.768 1.492 0.449
Br 0.223 3.223 -0.218
C -0.115 1.053 1.607
O -0.272 2.070 2.575
C 0.408 -0.175 2.349
N 1.626 0.015 3.110
H 0.180 -3.240 -2.813
H -1.520 -2.777 -2.876
H -0.495 -2.577 -4.297
H 0.814 -0.713 -2.995
H -1.073 0.798 1.136
H -2.323 0.961 -1.837
H -0.642 2.848 2.148
H 0.549 -0.986 1.637
H -0.385 -0.472 3.035
H 2.406 0.183 2.489
H 1.532 0.830 3.701

Bond lengths, start to saddle to product (Å; atoms in order): C3-S5 1.77, 2.33, 3.60; N4-H16 1.01, 1.45, 2.60; C8-H16 2.94, 1.26, 1.10


C=[O+]C.Fc1ccccc1 → C[O+]1C[C@H]2C=C[C@@H]1C(F)=C2 ([4+2] cycloaddition)

Reactant (Å):
C -0.675 1.456 0.291
C -0.775 0.613 1.392
C 0.364 -0.032 1.896
C 1.614 0.199 1.312
C 1.722 1.014 0.198
C 0.570 1.618 -0.294
F 0.665 2.376 -1.385
H -1.528 1.987 -0.105
H -1.729 0.483 1.884
H 0.284 -0.646 2.782
H 2.499 -0.263 1.726
H 2.669 1.202 -0.284
C -0.303 -1.774 0.045
O 0.072 -1.337 -1.064
C -0.910 -0.806 -2.021
H -1.354 -1.776 0.319
H 0.447 -2.269 0.644
H -0.979 -1.553 -2.804
H -0.491 0.119 -2.394
H -1.856 -0.651 -1.512

Transition state (Å), 81 kJ/mol above it:
C -1.042 1.227 0.576
C -0.836 -0.051 1.320
C 0.485 -0.144 2.005
C 1.544 0.256 1.285
C 1.204 0.767 -0.024
C 0.029 1.608 -0.126
F 0.060 2.600 -1.003
H -2.016 1.683 0.484
H -1.674 -0.315 1.956
H 0.573 -0.663 2.948
H 2.575 0.113 1.569
H 1.979 0.893 -0.770
C -0.728 -1.150 0.170
O 0.390 -0.843 -0.671
C 0.041 -0.706 -2.074
H -1.639 -1.144 -0.421
H -0.552 -2.125 0.610
H -0.341 -1.663 -2.417
H 0.958 -0.456 -2.595
H -0.708 0.075 -2.198

Product (Å), at 69 kJ/mol:
C -1.084 1.237 0.616
C -0.871 -0.094 1.306
C 0.461 -0.136 2.022
C 1.496 0.211 1.257
C 1.083 0.585 -0.126
C -0.039 1.569 -0.132
F 0.084 2.631 -0.913
H -2.007 1.791 0.681
H -1.708 -0.370 1.942
H 0.544 -0.507 3.032
H 2.536 0.190 1.540
H 1.877 0.787 -0.835
C -0.745 -1.135 0.176
O 0.427 -0.737 -0.659
C 0.133 -0.696 -2.095
H -1.608 -1.135 -0.481
H -0.511 -2.132 0.533
H -0.223 -1.685 -2.361
H 1.072 -0.478 -2.591
H -0.616 0.068 -2.287

Bond lengths, start to saddle to product (Å; atoms in order): C2-C13 2.78, 1.59, 1.54; C5-O14 3.14, 1.92, 1.57